Loss of hydrogen chloride: 8 computed examples (gas phase, no zero-point energy; products apart; closed-shell steps only; machine-learned potential)

reaction energy in kJ/mol
- CP(Cl)SC(C)(O)C(=S)S → C=PSC(C)(O)C(=S)S.Cl: +173 ± 3
- CC(N)(Cl)C(=S)OC=O → CC(=N)C(=S)OC=O.Cl: +58 ± 3
- CC[C@@](C)(Cl)[C@@H](C)Br → CC/C(C)=C(\C)Br.Cl: +83 ± 2
- C=C(N)[C@@H](O)C[C@@H](C)Cl → C=CCC(O)C(=C)N.Cl: +98 ± 3
- CPC1=C(Cl)NCC1 → CPC1=C=NCC1.Cl: +320 ± 9
- CCC(P)NCCl → C=NC(P)CC.Cl: +70 ± 2
- O=C(Cl)C1=CCP1 → Cl.O=C=C1C=CP1: +118 ± 2
- CCN([C@@H](C)Cl)[C@@](C)(N)O → C=CN(CC)C(C)(N)O.Cl: +84 ± 3